Lowest calculated barriers found (gas phase, no zero-point energy; products apart; closed-shell steps only; from a machine-learned potential)

Start: NC(Cl)C(=O)O

| product | barrier (kcal/mol) | reaction energy (kcal/mol) | kind |
|---|---|---|---|
| Cl.[NH2+]=CC(=O)[O-] | 25.5 ± 0.4 | +36.2 ± 0.4 | loss of hydrogen chloride |
| Cl.N=CC(=O)O | 32.2 ± 0.5 | +17.0 ± 0.4 | loss of hydrogen chloride |
| NC(O)C(=O)Cl | 49.0 ± 0.4 | +13.6 ± 0.4 |  |
| NC(Cl)=C(O)O | 78.0 ± 0.4 | +23.3 ± 0.4 | [1,3] hydrogen shift |

Start: CC(=O)NC(NO)C(=O)O

| product | barrier (kcal/mol) | reaction energy (kcal/mol) | kind |
|---|---|---|---|
| CC(=O)NC(NO)=C(O)O | 36.6 ± 0.7 | +16.8 ± 0.7 |  |
| CC(=O)NC(=N)C(=O)O.O | 56.4 ± 0.7 | -28.4 ± 0.7 | loss of water |
| CC(N)=O.O=C(O)/C=N/O | 70.6 ± 0.7 | +9.1 ± 0.7 |  |

Start: O=C(O)C(NC(F)F)[N+](=O)[O-]

| product | barrier (kcal/mol) | reaction energy (kcal/mol) | kind |
|---|---|---|---|
| O=C(O)/C=N/C(F)F.O=NO | 35.4 ± 0.8 | +15.6 ± 0.8 |  |
| O=NOC(NC(F)F)C(=O)O | 43.2 ± 0.8 | -2.3 ± 0.8 | [1,2] shift of a group |
| O=C(O)/C(NC(F)F)=[N+](/[O-])O | 58.7 ± 0.8 | +6.9 ± 0.8 | [1,3] hydrogen shift |
| O=C(O)O/[N+]([O-])=C/NC(F)F | 60.1 ± 0.8 | +11.8 ± 0.8 | [1,3] shift of a group |
| O=C(O)C(F)/N=C\F.O=NO | 72.3 ± 0.8 | +18.9 ± 0.8 |  |
| N=CC(=O)O.O=NOC(F)F | 89.7 ± 0.8 | +15.3 ± 0.8 |  |

Start: NC(=O)C(NOc1ccccc1)C(=O)O

| product | barrier (kcal/mol) | reaction energy (kcal/mol) | kind |
|---|---|---|---|
| N=C(C(N)=O)C(=O)O.O=C1C=CC=CC1 | 36.0 ± 1.1 | -3.5 ± 1.1 |  |

Start: C[Si](C)(C)NC(C#N)C(=O)O

| product | barrier (kcal/mol) | reaction energy (kcal/mol) | kind |
|---|---|---|---|
| C[Si](C)(C)NC=C=N.O=C=O | 47.1 ± 0.8 | +20.1 ± 0.8 | loss of carbon dioxide |
| C[Si](C)(C)NC(C#N)=C(O)O | 67.5 ± 0.8 | +12.2 ± 0.8 | [1,3] hydrogen shift |
| C[Si](C)(C)NCC#N.O=C=O | 75.2 ± 0.8 | -7.9 ± 0.8 | loss of carbon dioxide |
| C[Si](C)(C)NC(=C=O)C#N.O | 76.4 ± 0.8 | +36.3 ± 0.8 | loss of water |

Start: CC(=O)CC(N)C(=O)O

| product | barrier (kcal/mol) | reaction energy (kcal/mol) | kind |
|---|---|---|---|
| C[C@]1(O)C[C@@H](N)C(=O)O1 | 43.6 ± 0.6 | -2.5 ± 0.6 |  |
| C[C@]1(O)C[C@H](N)C(=O)O1 | 45.2 ± 0.6 | -1.4 ± 0.6 |  |
| CC1(O)CC(N)=C(O)O1 | 53.5 ± 0.7 | +24.3 ± 0.6 |  |
| C=C1CC(N)C(O)(O)O1 | 56.4 ± 0.6 | +18.0 ± 0.6 |  |
| C=C(O)CC(N)C(=O)O | 72.2 ± 0.7 | +9.4 ± 0.6 | [1,3] hydrogen shift |
| C/C(O)=C/C(N)C(=O)O | 72.7 ± 0.6 | +10.7 ± 0.6 | [1,3] hydrogen shift |
| CC(=O)CCN.O=C=O | 79.5 ± 0.6 | -3.5 ± 0.6 | loss of carbon dioxide |
| CC(=O)CC(N)=C(O)O | 80.0 ± 0.7 | +20.6 ± 0.6 | [1,3] hydrogen shift |

Start: O=C(O)C(Nc1ccncc1)[N+](=O)[O-]

| product | barrier (kcal/mol) | reaction energy (kcal/mol) | kind |
|---|---|---|---|
| N=CC(=O)O.O=NOc1ccncc1 | 64.1 ± 1.1 | +20.9 ± 1.0 |  |
| N=CC(=O)O.O=[N+]([O-])c1ccncc1 | 96.8 ± 2.2 | +21.6 ± 1.0 |  |

Start: CC(=O)NC(N)C(=O)O

| product | barrier (kcal/mol) | reaction energy (kcal/mol) | kind |
|---|---|---|---|
| CC(=O)NC(N)=C(O)O | 38.2 ± 0.6 | +16.3 ± 0.6 |  |
| CC(=N)O.N=CC(=O)O | 40.1 ± 0.6 | +28.1 ± 0.6 |  |
| C/C(O)=N/C(N)C(=O)O | 43.9 ± 0.6 | +9.1 ± 0.6 |  |
| C/C([O-])=N/C([NH3+])C(=O)O | 47.5 ± 0.6 | +39.1 ± 0.6 | [1,3] hydrogen shift |
| CC1=NC(N)C(O)(O)O1 | 49.3 ± 0.6 | +11.9 ± 0.6 |  |
| C=C1NC(N)C(O)(O)O1 | 60.2 ± 0.7 | +27.3 ± 0.6 |  |
| C=C(O)NC(N)C(=O)O | 67.6 ± 0.6 | +22.4 ± 0.6 | [1,3] hydrogen shift |